Computed reactions, easiest found (electronic energies, gas phase; reactants and products apart; closed-shell steps only; from a machine-learned potential)

{"reactant": "CC1CCP1C=O", "reactions_kj_mol": [{"product": "C=CCC/P=C\\O", "barrier": 177, "reaction_energy": 45, "error": 2}, {"product": "C/C=C/C/P=C\\O", "barrier": 214, "reaction_energy": 34, "error": 2}, {"product": "CC1CCOC=P1", "barrier": 280, "reaction_energy": -14, "error": 9, "type": "[1,3] shift of a group"}, {"product": "C=CC(C)/P=C\\O", "barrier": 290, "reaction_energy": 45, "error": 9}, {"product": "C/C=P\\C=O.C=C", "barrier": 292, "reaction_energy": 141, "error": 9, "type": "retro-[2+2] cycloaddition"}, {"product": "C=CC.C=PC=O", "barrier": 294, "reaction_energy": 128, "error": 9, "type": "retro-[2+2] cycloaddition"}]}

* * *

{"reactant": "CC[SiH2]Cl", "reactions_kj_mol": [{"product": "C=C.[SiH3]Cl", "barrier": 314, "reaction_energy": 148, "error": 1, "type": "loss of ethylene"}, {"product": "C1C[SiH2]1.Cl", "barrier": 329, "reaction_energy": 274, "error": 1, "type": "loss of hydrogen chloride"}, {"product": "CC=[SiH2].Cl", "barrier": 345, "reaction_energy": 316, "error": 1, "type": "loss of hydrogen chloride"}, {"product": "CC([SiH3])Cl", "barrier": 376, "reaction_energy": 164, "error": 1}, {"product": "C/C=[SiH]/Cl.[H][H]", "barrier": 380, "reaction_energy": 248, "error": 1, "type": "loss of hydrogen"}, {"product": "Cl[SiH]1CC1.[H][H]", "barrier": 403, "reaction_energy": 200, "error": 1, "type": "loss of hydrogen"}, {"product": "C[SiH](C)Cl", "barrier": 434, "reaction_energy": -62, "error": 1}]}

* * *

{"reactant": "COCOC=C(C)C", "reactions_kj_mol": [{"product": "COCC(C)(C)C=O", "barrier": 280, "reaction_energy": -47, "error": 2, "type": "[1,3] shift of a group"}, {"product": "C=O.COC=C(C)C", "barrier": 328, "reaction_energy": 72, "error": 1, "type": "loss of formaldehyde"}, {"product": "C=[O+][CH-]C(=C)C.CO", "barrier": 340, "reaction_energy": 273, "error": 2, "type": "loss of methanol"}, {"product": "COC(C)(C)C1CO1", "barrier": 382, "reaction_energy": 42, "error": 2}]}

* * *

{"reactant": "N=CC(N)CO.NOCN1CO1", "reactions_kj_mol": [{"product": "N=CC(N)C=O.NOCNCO", "barrier": 190, "reaction_energy": -195, "error": 9}]}

* * *

{"reactant": "CC(C)C/C=N/CS", "reactions_kj_mol": [{"product": "CC(C)C/C=[NH+]/C[S-]", "barrier": 140, "reaction_energy": 92, "error": 2, "type": "[1,3] hydrogen shift"}, {"product": "C=N/C=C/C(C)C.S", "barrier": 271, "reaction_energy": 85, "error": 2, "type": "loss of hydrogen sulfide"}, {"product": "CC(C)CCN1CS1", "barrier": 281, "reaction_energy": 72, "error": 9}, {"product": "CC(C)/C=C/NCS", "barrier": 290, "reaction_energy": 13, "error": 2, "type": "[1,3] hydrogen shift"}, {"product": "C=C(C)CCNCS", "barrier": 310, "reaction_energy": 27, "error": 2}, {"product": "C[C@H]1C[C@H](NCS)C1", "barrier": 399, "reaction_energy": 43, "error": 2}]}

* * *

{"reactant": "C[C@@H]1[C@@](N)(P)C(=O)[C@]1(F)C#N", "reactions_kj_mol": [{"product": "CCC(F)(C#N)C(=O)C(=N)P", "barrier": 212, "reaction_energy": -30, "error": 9}, {"product": "C[C@H](C(N)=P)[C@@](F)(C#N)C=O", "barrier": 228, "reaction_energy": -32, "error": 3}]}

* * *

{"reactant": "O=C=C1CP1.PC=C=C1NN1", "reactions_kj_mol": [{"product": "O=C(/C(=C/P)C1=NN1)C1CP1", "barrier": 81, "reaction_energy": -241, "error": 3, "type": "addition"}]}

* * *

{"reactant": "OC1=CCCC=CC1", "reactions_kj_mol": [{"product": "C=C[C@@H]1C[C@]1(O)C=C", "barrier": 191, "reaction_energy": 112, "error": 2, "type": "[3,3] sigmatropic shift"}, {"product": "O[C@@]12C=CCC[C@@H]1C2", "barrier": 260, "reaction_energy": 23, "error": 2}, {"product": "O[C@@]12CCC=C[C@@H]1C2", "barrier": 267, "reaction_energy": 21, "error": 2}, {"product": "C=CCCC(=O)C=C", "barrier": 309, "reaction_energy": 27, "error": 1}, {"product": "C1#CCCC=CC1.O", "barrier": 343, "reaction_energy": 207, "error": 1, "type": "loss of water"}, {"product": "C/C=C\\CCC=C=O", "barrier": 367, "reaction_energy": 47, "error": 1}]}

* * *

{"reactant": "CC#CC1=C(N)C1", "reactions_kj_mol": [{"product": "C=C([C]N)C#CC", "barrier": 163, "reaction_energy": 21, "error": 2, "type": "ring opening"}, {"product": "CC=C=C1CC1=N", "barrier": 184, "reaction_energy": 3, "error": 2, "type": "[1,5] hydrogen shift"}, {"product": "C=C(C#CC)C=N", "barrier": 300, "reaction_energy": -131, "error": 2}, {"product": "CC#C[C@@]12C[C@@H]1N2", "barrier": 302, "reaction_energy": 54, "error": 2}, {"product": "CC#CC(C)=C=N", "barrier": 314, "reaction_energy": -95, "error": 2}, {"product": "CC=C=C1C=C1N", "barrier": 323, "reaction_energy": 37, "error": 2, "type": "[1,5] hydrogen shift"}]}

* * *

{"reactant": "C/C=C/N1CO1.NCSCS", "reactions_kj_mol": [{"product": "CC(/C=N/CO)NCSCS", "barrier": 70, "reaction_energy": -257, "error": 3}]}

* * *

{"reactant": "CC(=O)[C@@]1(CO)C[C@H]1C", "reactions_kj_mol": [{"product": "C=CC/C(CO)=C(/C)O", "barrier": 173, "reaction_energy": 44, "error": 2}]}

* * *

{"reactant": "C[C@@H]1O[C@](C)(Br)[C@@]1(C)F", "reactions_kj_mol": [{"product": "Br.C=C1O[C@@H](C)[C@]1(C)F", "barrier": 148, "reaction_energy": 97, "error": 3, "type": "loss of hydrogen bromide"}, {"product": "CC(=O)[C@@](C)(F)[C@H](C)Br", "barrier": 248, "reaction_energy": -68, "error": 3}, {"product": "C/C=C(\\C)F.CC(=O)Br", "barrier": 254, "reaction_energy": 12, "error": 3, "type": "retro-[2+2] cycloaddition"}, {"product": "C=C1[C@H](C)O[C@]1(C)Br.F", "barrier": 266, "reaction_energy": 77, "error": 3, "type": "loss of hydrogen fluoride"}, {"product": "CC1=C(C)C(C)(Br)O1.F", "barrier": 286, "reaction_energy": 72, "error": 3, "type": "loss of hydrogen fluoride"}, {"product": "C=C(Br)[C@@](C)(F)[C@H](C)O", "barrier": 292, "reaction_energy": 6, "error": 3}, {"product": "C[C@@H](F)[C@@]1(C)O[C@]1(C)Br", "barrier": 299, "reaction_energy": 31, "error": 3}]}